Isomers, calculated energies in kJ/mol (electronic energies, gas phase; best shapes found; machine-learned potential, ±1.8 kJ/mol)

CC(=O)C[SiH2]Br  0
C/C(=C/Br)O[SiH3]  123
C/C(=C\Br)O[SiH3]  124
CC(=O)C([SiH3])Br  162
C/C(O)=C(/[SiH3])Br  193
C=C(O)C([SiH3])Br  209
C[C@]1(Br)O[C@@H]1[SiH3]  275
CC(=[OH+])C([SiH2-])Br  337